[1,3] shift of a group, calculated (gas phase, electronic energies; closed-shell steps only)

barrier in kJ/mol
- C[C@@H]1CO[C@H](N[N+](=O)[O-])C1 → C[C@@H]1CO[C@H](O[N+](=N)[O-])C1: 206 ± 3
- C=C(F)C1(O)CN1 → OC1=C(F)CNC1: 209 ± 9
- C#CC(Br)CCCC → CCCCC=C=CBr: 212 ± 9
- COC/C(C)=C(\N)OC → COCC(C)(C)C(N)=O: 216 ± 9
- C#CC(Br)CCC → CCCC=C=CBr: 217 ± 9
- C=NC1(C)CCC1=N → CC1=NCC(=N)CC1: 257 ± 9
- CS(=O)C(Br)CCCCl → C[S+]([CH-]CCCCl)OBr: 277 ± 9
- COC1=C(Cl)C1 → CC1(Cl)CC1=O: 285 ± 2
- CC(=S)C(Cl)C#N → CC(=S)N=C=CCl: 304 ± 2
- O=[N+]([O-])[C@@H]1CO[C@H](OP(=O)(O)O)C1 → O=P(O)(O)OC1CC=[N+]([O-])OCO1: 378 ± 4